Loss of methanol: 6 computed examples (gas phase, electronic energies; products apart; closed-shell steps only; ±0.02 eV)

barrier, reaction energy in eV
COC/C(S)=C(/C)O → C=C(S)C(C)=O.CO: 1.21, +0.28
BB(NCOC)C(O)=C=N → BB(N=C)C(O)=C=N.CO: 2.71, +1.19
C/C=C/C(C)(OC)SCC → C=C(/C=C/C)SCC.CO: 2.89, +0.70
COCCC(C)(C)C(C)C → C=CC(C)(C)C(C)C.CO: 3.10, +0.66
COC1([SiH3])CC1 → CO.[SiH3]C1=CC1: 3.38, +1.49
CN(CO)C(F)NS → C=NC(F)NS.CO: 3.64, +0.98